Easiest reactions found, calculated (gas phase, electronic energies; closed-shell steps only; machine-learned potential)

COc1ccc([C@H]2O[C@H]2C(=O)O)cc1

| product | barrier (kcal/mol) | reaction energy (kcal/mol) |
|---|---|---|
| COc1ccc(CC(=O)C(=O)O)cc1 | 57 ± 2 | -22 ± 1 |

CC(=O)[C@H]1O[C@@H]1C(N)=O

| product | barrier (kcal/mol) | reaction energy (kcal/mol) |
|---|---|---|
| CC(=O)[C@H]1O[C@@H]1C(=N)O | 48 ± 1 | +13 ± 1 |
| CC(=O)C(C=O)C(N)=O | 55 ± 2 | -21 ± 1 |
| C/C(O)=C1\OC1C(N)=O | 68 ± 1 | +21 ± 1 |
| C=C(O)[C@H]1O[C@@H]1C(N)=O | 69 ± 1 | +8 ± 1 |

NC(=O)[C@H]1O[C@@H]1CCl

| product | barrier (kcal/mol) | reaction energy (kcal/mol) |
|---|---|---|
| N=C(O)[C@H]1O[C@@H]1CCl | 49 ± 1 | +13 ± 1 |
| NC(=O)C(C=O)CCl | 56 ± 2 | -20 ± 1 |
| NC(=O)CC(=O)CCl | 66 ± 2 | -22 ± 1 |
| NC(=O)C(O)/C=C\Cl | 66 ± 1 | -9 ± 1 |
| N/C(O)=C1\OC1CCl | 68 ± 1 | +39 ± 1 |